Computed reactions, easiest found (gas phase, no zero-point energy; products apart; closed-shell steps only)

**CC1CN(C(O)=C=CBr)C1**

| product | barrier (kcal/mol) | reaction energy (kcal/mol) | kind |
|---|---|---|---|
| CC1CN(C(=O)/C=C\Br)C1 | 26.1 ± 0.7 | -33.1 ± 0.7 | [1,3] hydrogen shift |
| CC1C[NH+](C([O-])=C=CBr)C1 | 36.4 ± 0.7 | 13.4 ± 0.7 | [1,3] hydrogen shift |
| C=CC.OC1=NC/C1=C/Br | 71.9 ± 0.8 | 1.2 ± 0.7 | loss of propene |

**CCC(=C=C(C=O)OC)C=O**

| product | barrier (kcal/mol) | reaction energy (kcal/mol) | kind |
|---|---|---|---|
| CC/C(C=O)=C\C(=C=O)OC | 53.9 ± 0.5 | -4.5 ± 0.4 | [1,3] hydrogen shift |
| C=O.CCC(C#CC=O)C=O | 57.9 ± 0.4 | 20.9 ± 0.4 | loss of formaldehyde |
| C/C=C(C=O)/C=C(\C=O)OC | 67.9 ± 0.4 | -8.8 ± 0.4 | [1,3] hydrogen shift |
| CC/C(C=O)=C(/C)C(=O)C=O | 71.6 ± 0.5 | -25.6 ± 0.5 | [1,3] shift of a group |
| C=O.CCC#CC(=C=O)OC | 77.2 ± 0.6 | 46.5 ± 0.4 | loss of formaldehyde |

**C=C=C(NN)C(=O)O**

| product | barrier (kcal/mol) | reaction energy (kcal/mol) | kind |
|---|---|---|---|
| C=C/C(=[NH+]\N)C(=O)[O-] | 30.8 ± 0.6 | -3.2 ± 0.6 | [1,4] hydrogen shift |
| C=C/C(=N/N)C(=O)O | 50.2 ± 0.6 | -23.9 ± 0.6 | [1,3] hydrogen shift |
| C=C=C1NNC1(O)O | 69.4 ± 0.6 | 30.7 ± 0.6 |  |
| C#CC(NN)=C(O)O | 87.2 ± 0.7 | 21.1 ± 0.6 | [1,5] hydrogen shift |

**CNSCP(O)CO**

| product | barrier (kcal/mol) | reaction energy (kcal/mol) | kind |
|---|---|---|---|
| CN.OCP(O)C=S | 51.2 ± 0.6 | 13.8 ± 0.6 | loss of methylamine |
| C=P(O)(O)CSNC | 69.8 ± 2.1 | -10.8 ± 0.6 | [1,2] shift of a group |

**B1OCOCS1**

| product | barrier (kcal/mol) | reaction energy (kcal/mol) | kind |
|---|---|---|---|
| [BH2-]1OC=[O+]CS1 | 48.6 ± 0.4 | 27.3 ± 0.4 | hydrogen shift |
| B1OCS1.C=O | 49.8 ± 0.4 | 30.6 ± 0.4 | loss of formaldehyde |
| BOCOC=S | 51.9 ± 0.4 | 33.8 ± 0.4 |  |
| COBSC=O | 74.2 ± 0.5 | 1.3 ± 0.4 |  |
| COCOB=S | 76.5 ± 2.0 | 3.4 ± 0.4 |  |

**C=CC[C@H]1C[C@](C)(S)N=CS1**

| product | barrier (kcal/mol) | reaction energy (kcal/mol) | kind |
|---|---|---|---|
| C=CC[C@H]1C[C@](C)([S-])[NH+]=CS1 | 33.2 ± 0.8 | 18.0 ± 0.8 | [1,3] hydrogen shift |
| C/C(S)=N\C=S.C=CCC=C | 57.2 ± 0.8 | 39.7 ± 0.8 | retro-[4+2] cycloaddition |
| C=C/C=C/CC(C)(S)NC=S | 66.1 ± 0.8 | 10.4 ± 0.8 |  |
| C=CCC(=S)CC(C)(S)N=C | 81.2 ± 0.8 | 25.8 ± 0.8 |  |
| C=CC/C=C\C(C)(S)NC=S | 90.8 ± 0.8 | 16.6 ± 0.8 |  |

**CC/N=C1\N=C2CN(C)C21**

| product | barrier (kcal/mol) | reaction energy (kcal/mol) | kind |
|---|---|---|---|
| CCN=C=NC1=CN(C)C1 | 23.1 ± 0.7 | -30.2 ± 0.7 | ring opening |
| CCN=C=CN(C)CC#N | 30.4 ± 0.7 | -42.9 ± 0.7 |  |

**CC(Cl)/C=C(/F)C=O**

| product | barrier (kcal/mol) | reaction energy (kcal/mol) | kind |
|---|---|---|---|
| C/C(Cl)=C\C(F)=C/O | 36.3 ± 0.6 | 7.1 ± 0.6 | [1,5] hydrogen shift |
| C[C@]1(Cl)C[C@@]1(F)C=O | 66.1 ± 0.6 | 9.0 ± 0.6 |  |

**CCC(=CC(C)CC)CC**

| product | barrier (kcal/mol) | reaction energy (kcal/mol) | kind |
|---|---|---|---|
| C/C=C/C(CC)CC.C=C | 62.3 ± 0.4 | 26.7 ± 0.4 | loss of ethylene |
| CCC1(CC)CCC(C)C1 | 103.8 ± 0.4 | -13.6 ± 0.4 |  |

**O=NC(=O)/N=C1\CS1**

| product | barrier (kcal/mol) | reaction energy (kcal/mol) | kind |
|---|---|---|---|
| O=NC1=NC(=S)CO1 | 17.4 ± 2.1 | -12.6 ± 2.1 | [1,5] shift of a group |
| O=N/C(O)=N/C1=CS1 | 47.2 ± 2.1 | 27.6 ± 0.6 | [1,5] hydrogen shift |
| O=NC(=O)N=C=CS | 56.4 ± 2.1 | 6.9 ± 2.1 |  |
| O=NC(=O)/N=C/C=S | 62.4 ± 2.1 | -3.7 ± 2.1 |  |

**BC(C)(O)CN**

| product | barrier (kcal/mol) | reaction energy (kcal/mol) | kind |
|---|---|---|---|
| C[BH2-]C(=[OH+])CN | 12.1 ± 0.4 | 7.4 ± 0.4 | [1,2] shift of a group |
| [BH3-]C(C)(O)C=[NH2+] | 12.7 ± 0.4 | 6.5 ± 0.4 | [1,3] hydrogen shift |
| [BH3-]CC(=[OH+])CN | 22.6 ± 0.4 | 12.1 ± 0.4 |  |
| BC(=C)CN.O | 62.7 ± 0.4 | 9.9 ± 0.4 | loss of water |

**C[C@H]1CC[C@H]2[C@@H](C)N12**

| product | barrier (kcal/mol) | reaction energy (kcal/mol) | kind |
|---|---|---|---|
| CCC1=NC(C)CC1 | 52.7 ± 2.1 | -26.1 ± 0.6 |  |